Lowest calculated barriers found (gas phase, no zero-point energy; relative to separate molecules; machine-learned potential, ±0.04 eV)

Start: C=C1NC1C#N.CC#C/C=C/N
- CC1=C=C[C@H](N)[C@]2(C1)N[C@H]2C#N: reaction energy -1.07 eV   barrier 1.10 eV  ([4+2] cycloaddition)
- CC1=C=C[C@H](N)[C@@]2(C1)N[C@@H]2C#N: reaction energy -1.11 eV   barrier 1.17 eV  ([4+2] cycloaddition)
- C=C1N[C@]1(C#N)[C@H](N)C=C=CC: reaction energy -0.89 eV   barrier 2.13 eV  (addition)